Loss of methanethiol: 6 computed examples (gas phase, no zero-point energy; closed-shell steps only; ±0.6 kcal/mol)

barrier in kcal/mol
CCC(N)/N=C/SSC>>CC/C(N)=N/C=S.CS  67.6
CS[C@@]1(O)C[C@H](F)N=N1>>CS.O=C1CC(F)N=N1  47.4
CSCSC(O)CS>>CS.CSCSC=O  95.6
CSC(C)(C=C=O)CCO>>CC(=C=C=O)CCO.CS  61.4
CSCC(C)(O)[SiH3]>>CCC(=O)[SiH3].CS  83.2
CCC/C(CC)=C(\N)CS>>CCCC(=C=N)CC.CS  113.4